Computed reactions and their energies (electronic energies, gas phase; products apart; machine-learned potential, ±3 kJ/mol)

reactant: C=C=CCC1OC(=N)O1
product: C=C=CCC=O.N=C=O
reaction energy: -34 kJ/mol